Loss of methylamine: 6 computed examples (electronic energies, gas phase; products apart, ions in contact; closed-shell steps only; ±0.7 kcal/mol)

reaction energy, barrier in kcal/mol
C=CS[C@](O)(CN)[C@H](C)Cl → C=CSC(=O)C(C)Cl.CN: 11.2, 92.5
CCC(CN)NC → CC/C=C/N.CN: 14.4, 68.6
CNCC(C)(NC)OOC → CN.CN/C=C(\C)OOC: 21.9, 75.5
NCCNC(=O)CCCl → C=NC(=O)CCCl.CN: 36.3, 98.6
CNC(C)(O)/N=C/N → CC(=O)/N=C/N.CN: 4.0, 34.2
COC(N)([O-])CC(F)(F)F → CN.O=C([O-])CC(F)(F)F: -28.7, 81.7